Isomers by computed energy, kcal/mol (gas phase, electronic energies; best shapes found; from a machine-learned potential)

C#CN(C)C#C  0.0
C[N+]1=C=CC=[C-]1  18.9 ± 2.0
C#CN1C=C1C  21.5 ± 0.4